Easiest reactions found, calculated (electronic energies, gas phase; reactants and products apart; closed-shell steps only)

reaction, barrier, reaction energy (kJ/mol)
CCC(C)(C)C#CS -> CCC(C)(C)C=C=S | 187 ± 2 | -53 ± 2
CCC(C)(C)C#CS -> C=C.CC(C)=C=CS | 245 ± 2 | 105 ± 2
CCC1COC=C(CBr)C1 -> C=C(C=O)CBr.C=CCC | 235 ± 3 | 127 ± 3
CCC1COC=C(CBr)C1 -> C=C(CC)CC(C=O)CBr | 298 ± 3 | 36 ± 3
CCC1COC=C(CBr)C1 -> C=C(CBr)CO/C=C\CC | 411 ± 3 | 106 ± 3
CCC1COC=C(CBr)C1 -> BrC[C@H]1C[C@@H]2CC[C@H]1OC2 | 422 ± 3 | -36 ± 3
C=CC(=C=O)SC(C)(C)O -> CC(C)(O)SC1=CCC1=O | 131 ± 3 | -8 ± 3
C=CC(=C=O)SC(C)(C)O -> C=CC(=S)C=O.CC(C)=O | 196 ± 3 | 49 ± 3
C=CC(=C=O)SC(C)(C)O -> C=CC(S)=C=O.CC(C)=O | 198 ± 3 | 54 ± 3
C=CC(=C=O)SC(C)(C)O -> C=CC1SC(C)(C)OC1=O | 215 ± 3 | -104 ± 3
C=CC(=C=O)SC(C)(C)O -> C=C(C)O.C=CC(=S)C=O | 237 ± 3 | 95 ± 3
C=CC(=C=O)SC(C)(C)O -> CC1(C)OCCC(=C=O)S1 | 304 ± 3 | -22 ± 3
C=CC(=C=O)SC(C)(C)O -> C/C=C1/SC(C)(O)CC1=O | 307 ± 3 | -95 ± 3
C[C@H]1C[C@@]1(C)CS -> CC(C)C1(C)CS1 | 223 ± 2 | -51 ± 2
C[C@H]1C[C@@]1(C)CS -> C/C=C/C(C)CS | 290 ± 9 | -28 ± 2
C[C@H]1C[C@@]1(C)CS -> C=CCC(C)CS | 319 ± 9 | -16 ± 2
C[C@H]1C[C@@]1(C)CS -> C=S.C[C@H]1C[C@@H]1C | 325 ± 2 | 118 ± 2
C[NH+]1[BH2-]C(C)(C)CC1 -> C=[N+](C)[BH2-]C(C)(C)C | 415 ± 2 | 63 ± 2
CB1CNN1.CC(=N)C1CC1 -> C.C[B-]1=N[NH+](C(=N)C2CC2)C1 | 288 ± 3 | 80 ± 3
CC(S)CC#N.O=C(S)OCBr -> CC(S)CC(=N)OC(=S)OCBr | 100 ± 4 | 42 ± 4
CC(S)CC#N.O=C(S)OCBr -> CC(S)CC#N.OC(=S)OCBr | 140 ± 4 | 40 ± 4
CC(S)CC#N.O=C(S)OCBr -> CC(CC#N)SC(=O)OCBr.S | 206 ± 4 | -12 ± 4
CC(S)CC#N.O=C(S)OCBr -> C[C@H](S)C=C=N[C@](O)(S)OCBr | 235 ± 4 | 138 ± 4
C=C1CC1S.O[C@H]1C[C@@]1(S)Br -> C[C@@]1(S[C@@]2(Br)C[C@@H]2O)C[C@@H]1S | 182 ± 9 | -155 ± 3